Calculated reaction energies (gas phase, electronic energies; products apart; machine-learned potential, ±0.5 kcal/mol)

reactant: NC[CH:2](C#[CH:1])[CH:3]=[NH:4]
product: NC[CH:2]=C=[CH2:1].[CH:3]#[N:4]
bonds: broken C2–C3, N4–H5; formed C1–H5
reaction energy: 8.4 kcal/mol

reactant: N=C[CH:2](C#[CH:1])[CH2:3][NH2:4]
product: N=C[CH:2]=C=[CH2:1].[CH2:3]=[NH:4]
bonds: broken C2–C3, N4–H5; formed C1–H5
reaction energy: 18.8 kcal/mol

reactant: N=C[CH:2](C#[CH:1])[CH2:3]N
product: N=C[CH:2]=C=[CH:1][CH2:3]N
bonds: broken C2–C3; formed C1–C3
reaction energy: -3.2 kcal/mol

reactant: C#C[CH:1](C=N)[CH2:2][NH2:3]
product: C#C[CH2:1]C=N.[CH2:2]=[NH:3]
bonds: broken C1–C2, N3–H4; formed C1–H4
reaction energy: 22.9 kcal/mol